Easiest reactions found, calculated (electronic energies, gas phase; products apart; machine-learned potential)

**CN(C#N)C1C=NC1**

| product | barrier (kcal/mol) | reaction energy (kcal/mol) | kind |
|---|---|---|---|
| C=N/C=C/N(C)C#N | 27.1 ± 0.6 | -10.1 ± 0.6 | ring opening |
| C#N.C=CN(C)C#N | 52.8 ± 2.1 | -6.0 ± 0.6 | retro-[2+2] cycloaddition |
| C1=CNC1.C=NC#N | 56.8 ± 0.6 | 27.1 ± 0.6 |  |
| C1=CN=C1.CN=C=N | 77.0 ± 0.6 | 57.1 ± 0.6 |  |
| CN1[C]NC2=NCC21 | 82.3 ± 0.6 | 25.8 ± 0.6 |  |